Lowest calculated barriers found (electronic energies, gas phase; products apart; closed-shell steps only)

Reactions of C=C=NCC(C)CCBr

| product | barrier (eV) | reaction energy (eV) | kind |
|---|---|---|---|
| C=C(C)CCBr.CC#N | 1.74 ± 0.03 | -0.42 ± 0.03 |  |
| C/C=C/CBr.C=CN=C | 2.40 ± 0.03 | 0.83 ± 0.03 |  |
| C=CCCBr.C=CN=C | 2.51 ± 0.03 | 0.93 ± 0.03 |  |
| Br.C=C=NCC(C)C=C | 2.53 ± 0.03 | 0.96 ± 0.03 | loss of hydrogen bromide |
| CC1=NCC(CCBr)C1 | 3.28 ± 0.03 | -1.28 ± 0.03 |  |
| CC1CN=C(CCBr)C1 | 4.31 ± 0.09 | -1.24 ± 0.03 |  |


Reactions of NCC1CCN1

| product | barrier (eV) | reaction energy (eV) | kind |
|---|---|---|---|
| C=C.N=CCN | 2.44 ± 0.09 | 0.53 ± 0.02 | retro-[2+2] cycloaddition |
| C=C1CCN1.N | 3.26 ± 0.02 | 0.48 ± 0.02 | loss of ammonia |
| NC1CCNC1 | 3.67 ± 0.02 | -0.77 ± 0.02 |  |